Computed reactions, easiest found (electronic energies, gas phase; products apart; machine-learned potential)

{"reactant": "C[C@@]1(N)N[C@@H]1C[C@@H](Cl)CS", "reactions_kj_mol": [{"product": "C/C(N)=[NH+]/[CH-]CC(Cl)CS", "barrier": 218, "reaction_energy": 85, "error": 3, "type": "ring opening"}]}

* * *

{"reactant": "CP(CCCl)OCN", "reactions_kj_mol": [{"product": "C=N.CP(O)CCCl", "barrier": 198, "reaction_energy": 68, "error": 2}, {"product": "C=C.CP(Cl)OCN", "barrier": 235, "reaction_energy": 18, "error": 2, "type": "loss of ethylene"}, {"product": "C=CP(C)OCN.Cl", "barrier": 251, "reaction_energy": 77, "error": 2, "type": "loss of hydrogen chloride"}, {"product": "C/P=C/CCl.NCO", "barrier": 264, "reaction_energy": 154, "error": 2}, {"product": "C=PCCCl.NCO", "barrier": 273, "reaction_energy": 164, "error": 2}, {"product": "CPCCCl.NC=O", "barrier": 325, "reaction_energy": 47, "error": 2}]}

* * *

{"reactant": "C=CC1=C(C)N(C)OCO1", "reactions_kj_mol": [{"product": "C=CC(=O)/C(C)=N/C.C=O", "barrier": 74, "reaction_energy": -75, "error": 3, "type": "retro-[4+2] cycloaddition"}, {"product": "C=C1/C(=C\\C)OCON1C", "barrier": 171, "reaction_energy": 25, "error": 3, "type": "[1,5] hydrogen shift"}, {"product": "CC=C=C(C)N(C)OC=O", "barrier": 310, "reaction_energy": 19, "error": 3}]}

* * *

{"reactant": "C[C@@]1(CN)NC[C@]1(F)Br", "reactions_kj_mol": [{"product": "Br.CC1(CN)NC=C1F", "barrier": 224, "reaction_energy": 118, "error": 3, "type": "loss of hydrogen bromide"}, {"product": "CC1(CN)NC=C1Br.F", "barrier": 286, "reaction_energy": 68, "error": 3, "type": "loss of hydrogen fluoride"}, {"product": "C.NCC1=NCC1(F)Br", "barrier": 364, "reaction_energy": 77, "error": 9, "type": "loss of methane"}]}